Isomers by computed energy, kcal/mol (gas phase, electronic energies; best shapes found; from a machine-learned potential)

C=C1CC(N)NS1 < N=CCC(=S)CN < C=C(S)C/C=N/N < C=C(C)S/C=N/N < C=C1CC(NN)S1 < CC(=S)C/C=[NH+]\[NH-]
0.0, 5.0 ± 0.5, 20.7 ± 0.5, 22.8 ± 0.5, 26.3 ± 0.5, 38.0 ± 0.5

CC(F)/C(=C/CS)C(=N)F < C[C@H](F)[C@H](/C=C\S)C(=N)F < CC(F)/C(CC=S)=C(/N)F < C[C@H](F)[C@]1(C(=N)F)C[C@H]1S
0.0, 0.8 ± 0.7, 4.3 ± 0.7, 6.3 ± 0.7

CC(=N)/C=N\C=N/O < C/C(N)=C/N=C/N=O < C/C(N)=C/N1C=NO1
0.0, 5.5 ± 2.1, 36.0 ± 0.6

C#CC1=CCNC1=N < C=C=C(C#N)/C=C/N < C=CC(=C=CN)C#N < C#C/C(C#N)=C/CN < C#C[C@H](C#N)[C@H]1CN1 < C#CC(=C=N)C1CN1
0.0, 0.7 ± 0.6, 4.2 ± 0.6, 10.2 ± 0.6, 25.8 ± 0.6, 46.0 ± 0.6

C[C@H]1O[C@](C)(C=O)SP1 < CC(=S)[C@H]1OP[C@@H](C)O1 < C=C(S)C(=O)OC(C)P < CC(=S)C(=O)OC(C)P < C=C1S[C@]1(O)O[C@@H](C)P
0.0, 9.6 ± 0.7, 12.2 ± 0.7, 12.6 ± 0.7, 46.2 ± 0.7

C#CC(C=C)=C(C)C < C#C/C(=C/C)C(=C)C < C#CC1=CCC1(C)C
0.0, 3.0 ± 0.3, 8.4 ± 0.3